Computed reactant, transition state and product (gas phase, no zero-point energy; from a machine-learned potential, ±9 kJ/mol)

ClC1=N[C]CC1 → ClC1=NC=CC1 ([1,2] hydrogen shift)

Start (Å)
Cl -1.39 0.62 -2.41
C -0.32 0.44 -1.10
C -0.74 -0.32 0.12
C 0.60 -0.29 0.86
C 1.38 0.82 0.20
N 0.86 0.96 -1.09
H -1.16 -1.29 -0.15
H -1.49 0.23 0.68
H 1.18 -1.21 0.70
H 0.53 -0.14 1.94

Saddle point (Å), 57 kJ/mol above the start
Cl -1.42 0.56 -2.43
C -0.35 0.40 -1.09
C -0.82 -0.27 0.16
C 0.46 -0.14 0.94
C 1.44 0.57 0.21
N 0.85 0.82 -1.11
H -1.16 -1.29 -0.01
H -1.64 0.28 0.63
H 1.50 -0.72 0.46
H 0.58 -0.39 1.98

Product (Å), -269 kJ/mol from the start
Cl -1.44 0.57 -2.44
C -0.41 0.27 -1.11
C -0.94 -0.19 0.22
C 0.34 -0.28 0.98
C 1.33 0.08 0.14
N 0.86 0.42 -1.16
H -1.47 -1.14 0.13
H -1.65 0.54 0.63
H 2.39 0.14 0.34
H 0.44 -0.58 2.01

Changing bonds at start, saddle and product (Å; atoms numbered as listed): C4–H9 1.10, 1.29, 2.18; C5–H9 2.10, 1.32, 1.08